Computed reactions, easiest found (gas phase, no zero-point energy; relative to separate molecules; products apart, ions in contact)

reaction, barrier, reaction energy (kcal/mol)
CCSC#CO.CPOC(=O)Cl >> CCSC(=C=O)C(O)(Cl)OPC  16 ± 1  -34 ± 1
CCSC#CO.CPOC(=O)Cl >> CC[S+]=C=CO.C[P-]OC(=O)Cl  23 ± 2  22 ± 2
CCSC#CO.CPOC(=O)Cl >> CCSC#COC(O)(Cl)OPC  31 ± 1  2 ± 1
CCSC#CO.CPOC(=O)Cl >> CCSC#COC(=O)OPC.Cl  36 ± 1  -5 ± 1